Easiest reactions found, calculated (electronic energies, gas phase; relative to separate molecules; products apart, ions in contact; closed-shell steps only)

reaction, barrier, reaction energy (kcal/mol)
CC(=C=S)CN -> CC1=C([S-])[NH2+]C1 | 16.7 ± 0.4 | +15.2 ± 0.4
CC(=C=S)CN -> C=N.CC#CS | 40.5 ± 0.4 | +35.1 ± 0.4
CC(=C=S)CN -> C/C(C=S)=C\N | 45.4 ± 0.4 | -16.9 ± 0.4
CC(=C=S)CN -> C=C(C=S)CN | 68.1 ± 0.5 | -3.9 ± 0.4
CC(=C=S)CN -> NCC1=C(S)C1 | 80.7 ± 0.5 | +29.5 ± 0.4
O=C1NSCC(F)(F)C1=O -> O=C1C(O)=NSCC1(F)F | 43.0 ± 0.7 | +2.1 ± 0.7
O=C1NSCC(F)(F)C1=O -> O=C1NSCC1(F)F.[C-]#[O+] | 58.6 ± 0.7 | -1.2 ± 0.7
O=C1NSCC(F)(F)C1=O -> NC(=O)C(=O)C(F)(F)C=S | 67.9 ± 0.7 | +0.1 ± 0.7
O=C1NSCC(F)(F)C1=O -> N=C=O.O=C1SCC1(F)F | 69.5 ± 0.7 | -3.5 ± 0.7
O=C1NSCC(F)(F)C1=O -> N=C(O)C(=O)C(F)(F)C=S | 71.6 ± 0.7 | +14.4 ± 0.7
O=C1NSCC(F)(F)C1=O -> O=C1N2SCC(F)(F)C12O | 83.4 ± 0.7 | +30.6 ± 0.7
CCCO/C=C/COC -> C=CC.COCCC=O | 50.2 ± 0.4 | +8.1 ± 0.4
CCCO/C=C/COC -> C=CCOCCC.C=O | 51.9 ± 0.4 | +14.9 ± 0.4
CCCO/C=C/COC -> C=C=COCCC.CO | 77.9 ± 0.4 | +30.8 ± 0.4
CCCO/C=C/COC -> COCCC1CCCO1 | 97.3 ± 0.4 | -14.2 ± 0.4
C#CC(=O)C=S.N=C1C2SN12 -> S=CC1=C=CN[C@]2(O1)[C@H]1SN12 | 22.2 ± 0.8 | -13.0 ± 0.8
C#CC(=O)C=S.N=C1C2SN12 -> C#C/C(O)=C\S/N=C1/C2SN12 | 39.4 ± 0.8 | -8.9 ± 0.8
CCNC(Br)C#CO -> CCNC=C=C=[OH+].[Br-] | 12.3 ± 0.6 | +2.0 ± 0.6
CCNC(Br)C#CO -> CCNC(Br)C=C=O | 62.5 ± 0.6 | -33.2 ± 0.6
N[C@H](C(=O)NC[C@@H]1CO1)c1ccccc1 -> CC(=O)CNC(=O)C(N)c1ccccc1 | 64.2 ± 2.3 | -28.1 ± 1.1
C=C(C)CNC(=O)CN -> C=C(C)C/N=C(/O)CN | 52.8 ± 0.6 | +16.9 ± 0.6
C=C(C)CNC(=O)CN -> C=C(C)COC(=N)CN | 58.0 ± 0.6 | +19.1 ± 0.6
C=C(C)CNC(=O)CN -> CC1(C)CN/C(=C\N)O1 | 59.2 ± 0.7 | +11.8 ± 0.6
C=C(C)CNC(=O)CN -> C=C1CNC(O)(CN)C1 | 62.4 ± 0.6 | +12.0 ± 0.6
C=C(C)CNC(=O)CN -> CC1=CNC(O)(CN)C1 | 67.7 ± 0.6 | +4.6 ± 0.6
C=C(C)CNC(=O)CN -> CC(C)=C/N=C(\O)CN | 71.3 ± 0.7 | +10.9 ± 0.6
C=C(C)CNC(=O)CN -> C=C(C)CN=C=O.CN | 89.4 ± 0.6 | +21.9 ± 0.6
C=C(C)CNC(=O)CN -> C=CC.C=NC(=O)CN | 100.0 ± 0.6 | +36.5 ± 0.6
CCC(CC(C)C)=C(C)C -> C=C(CC)C(C)C.C=CC | 61.5 ± 0.4 | +25.8 ± 0.4
CCC(CC(C)C)=C(C)C -> C.C=C=C(CC)CC(C)C | 107.6 ± 2.0 | +31.4 ± 0.4